Reactions found by calculation (gas phase, no zero-point energy; products apart; closed-shell steps only)

CN=C=N[CH:1]([OH:2])[O:3]C=[NH:4]>>C(=[O:3])[NH2:4].CN=C=N[CH:1]=[O:2]
broken C1–O3, O2–H5; formed N4–H5
barrier 14.7 ± 0.7 kcal/mol; ΔE = -4.0 ± 0.6 kcal/mol

C[N:1]=C=[N:2][CH:3](OC=N)[OH:4]>>C[NH:1]C#[N:2].N=CO[CH:3]=[O:4]
broken N2–C3, O4–H5; formed N1–H5
barrier 39.6 ± 0.6 kcal/mol; ΔE = 3.3 ± 0.6 kcal/mol

CN=C=N[CH:1]([OH:2])[O:3]C=N>>CN=C=N[CH:1]=[O:2].N=C[OH:3]
broken C1–O3, O2–H4; formed O3–H4
barrier 43.1 ± 0.7 kcal/mol; ΔE = 6.8 ± 0.6 kcal/mol

CN=C=[N:1][CH:2](OC=N)[OH:3]>>CN=C=[NH:1].N=CO[CH:2]=[O:3]
broken N1–C2, O3–H4; formed N1–H4
barrier 48.5 ± 0.6 kcal/mol; ΔE = 6.9 ± 0.6 kcal/mol

N[C@@H]1C([CH2:1][O:2][F:3])=CCN[C@H]1O>>N[C@@H]1C([CH:1]=[O:2])=CCN[C@H]1O.[FH:3]
broken C1–H4, O2–F3; formed F3–H4
barrier 39.4 ± 0.8 kcal/mol; ΔE = -77.4 ± 0.8 kcal/mol

N[C@H]1[C@H](O)NC[CH:5]=[C:1]1[CH2:2][O:3][F:4]>>N[C@H]1[C@H](O)NC[C@@H:5]([F:4])[C@@H:1]1[CH:2]=[O:3]
broken C2–H6, O3–F4; formed C1–H6, F4–C5
barrier 39.4 ± 2.2 kcal/mol; ΔE = -86.8 ± 0.8 kcal/mol

N[C@H]1[C@H](O)NCC=[C:1]1[CH2:2][O:3][F:4]>>N[C@H]1[C@H](O)NCC=[C:1]1[O:3][CH2:2][F:4]
broken C1–C2, O3–F4; formed C1–O3, C2–F4
barrier 43.5 ± 0.8 kcal/mol; ΔE = -71.3 ± 0.8 kcal/mol

N[C@@H]1C(COF)=CC[NH:1][C@H:2]1[OH:3]>>NC(/C(=C\C[NH2:1])COF)[CH:2]=[O:3]
broken N1–C2, O3–H4; formed N1–H4
barrier 47.0 ± 0.8 kcal/mol; ΔE = 14.8 ± 0.8 kcal/mol

N[C@@H]1C(COF)=CC[NH:1][C@H:2]1[OH:3]>>NC1C(COF)=CC[N:1]=[CH:2]1.[OH2:3]
broken N1–H4, C2–O3; formed O3–H4
barrier 57.4 ± 0.8 kcal/mol; ΔE = 11.7 ± 0.8 kcal/mol

N[C@H]1[C@H]([OH:3])NC[CH:2]=[C:1]1COF>>N[C@H]1[C@H]2NC[C@@H:2]([C@H:1]1COF)[O:3]2
broken O3–H4; formed C1–H4, C2–O3
barrier 81.2 ± 0.8 kcal/mol; ΔE = -0.5 ± 0.8 kcal/mol

C[C@H](N)[C@:1]1([CH3:2])C[NH:3]1>>CC(N)[C:1](C[NH2:3])=[CH2:2]
broken C1–N3, C2–H4; formed N3–H4
barrier 68.0 ± 0.5 kcal/mol; ΔE = -6.0 ± 0.5 kcal/mol

C[C@H](N)[C@:1]1(C)[CH2:2][NH:3]1>>CC(N)/[C:1](C)=[N:3]/[CH3:2]
broken C1–C2, N3–H4; formed C2–H4
barrier 68.1 ± 0.5 kcal/mol; ΔE = -9.9 ± 0.5 kcal/mol

C[C@@]1([C@H:2]([CH3:1])[NH2:3])CN1>>CC1([CH:2]=[CH2:1])CN1.[NH3:3]
broken C1–H4, C2–N3; formed N3–H4
barrier 77.1 ± 0.5 kcal/mol; ΔE = 18.4 ± 0.5 kcal/mol

C[C@@]1([C@H:2]([CH3:1])[NH2:3])CN1>>CC1([CH:2]=[NH:3])CN1.[CH4:1]
broken C1–C2, N3–H4; formed C1–H4
barrier 87.0 ± 2.1 kcal/mol; ΔE = 16.2 ± 0.5 kcal/mol

C[C@H](N)[C@:1]1([CH3:2])C[NH:3]1>>CC(N)[C:1]1=[N:3]C1.[CH4:2]
broken C1–C2, N3–H4; formed C2–H4
barrier 104.1 ± 0.5 kcal/mol; ΔE = 26.9 ± 0.5 kcal/mol